Loss of methylamine, calculated (gas phase, electronic energies; products apart; closed-shell steps only; machine-learned potential, ±0.6 kcal/mol)

reaction energy, barrier in kcal/mol
CNS[C@H](O)[C@H](C)N>>CC(N)C(O)=S.CN  -1.7  60.5
C=NCSC(C)(O)NC>>C=NCSC(C)=O.CN  5.3  40.8
CNC1CCCO1>>C1=COCC1.CN  22.6  69.3
CC(C=N)S/C(CN)=N/N>>CC(C=N)S[C]N=N.CN  48.1  85.1
CCC1(NC)CON1>>CCC1=NOC1.CN  10.4  56.4